Calculated relative energies of isomers, eV (gas phase, electronic energies; best shapes found)

C/C=C(\S)C#CCP  0.00
CCC(S)=C=C1CP1  0.28 ± 0.02
CCC(S)=C=C=CP  0.34 ± 0.02

C/C(N)=C(/C)C(=N)C=O  0.00
C/C(N)=C(/C)C1=CON1  2.51 ± 0.03
C=C(N)/C(C)=C1\CON1  2.56 ± 0.03

C/C=C/C=C/C=O  0.00
C/C=C/C=C\C=O  0.11 ± 0.01
C=C/C=C\C=C/O  0.46 ± 0.01
CC1C=C/C1=C/O  1.04 ± 0.01
C/C=C/C=C=CO  1.16 ± 0.01
C=CC1C=C1CO  2.20 ± 0.01
C/C=C/C=C\[C]O  2.37 ± 0.01

C=C(C)C(NOC)C(N)=O  0.00
C=C(C)C(NOC)C(=N)O  0.61 ± 0.03
CONC1C(O)=NC1(C)C  0.88 ± 0.03
C=C1C[C@](N)(O)[C@@H]1NOC  1.35 ± 0.03

NC1CC(S)=NC1=O  0.00
NC1=CC(S)N=C1O  0.24 ± 0.03
N=C1CC(S)N=C1O  0.31 ± 0.03
NC1=C(O)N=C(S)C1  0.57 ± 0.03
NC1C=C(S)N=C1O  0.59 ± 0.03
NC1=C([O-])[NH+]=C(S)C1  1.44 ± 0.03
NC1=C(O)N2SC2C1  1.52 ± 0.03

C=C1CC(C)NN1  0.00
C=C(C)N/N=C\C  0.24 ± 0.02
C=CCC(=C)NN  0.63 ± 0.02
C=CNNC(=C)C  0.64 ± 0.02